Loss of methanethiol, calculated barrier (gas phase, no zero-point energy; closed-shell steps only; from a machine-learned potential)

(barrier; kJ/mol)
- CSC1(C)CCC(=O)O1 → C=C1CCC(=O)O1.CS: 275 ± 3
- C=CN=C=C(CC)SC → C=C=NC#CCC.CS: 306 ± 9
- CSC(O)C(=O)CO → CS.O=CC(=O)CO: 214 ± 2
- C=C(C)C(C)(CS)CCSN → C=C(C)C(=C)CCSN.CS: 454 ± 3
- CS/C(N)=C\S → CS.[NH2+]=C=C[S-]: 210 ± 2
- COC(=O)S → CS.O=C=O: 314 ± 2